Calculated reactions, lowest barriers found (electronic energies, gas phase; products apart; closed-shell steps only; machine-learned potential)

**C=CC[C@@H](C)[C@@H](C)CO**
1. C/C=C(/C)CO.C=CC; barrier 57.8 ± 0.4 kcal/mol   energy change 20.0 ± 0.4 kcal/mol  (loss of propene)
2. C=CC.C=CC(C)CO; barrier 60.0 ± 0.4 kcal/mol   energy change 20.8 ± 0.4 kcal/mol  (loss of propene)
3. C[C@H]1C[C@@H](CO)[C@H](C)C1; barrier 91.0 ± 0.5 kcal/mol   energy change -19.0 ± 0.4 kcal/mol
4. C=CCC(C)CC.C=O; barrier 93.5 ± 0.4 kcal/mol   energy change 17.7 ± 0.4 kcal/mol  (loss of formaldehyde)
5. C.C=C/C=C\C(C)CO; barrier 94.0 ± 2.0 kcal/mol   energy change 15.6 ± 0.4 kcal/mol  (loss of methane)
6. C[C@H]1[C@H](O)[C@@H](C)C[C@H]1C; barrier 95.9 ± 0.4 kcal/mol   energy change -17.3 ± 0.4 kcal/mol